Calculated relative energies of isomers, kJ/mol (gas phase, electronic energies; best shapes found; machine-learned potential, ±3 kJ/mol)

O=C(S)CCc1ccccc1 < OC(=S)CCc1ccccc1 < O/C(S)=C/Cc1ccccc1 < SC1=CCC2=CC=CCC2O1
0, 10, 78, 163

---

CC1CC(=O)NC(=O)S1 < CC1CC(=O)N=C(O)S1 < CC(S)CC(=O)N=C=O < CC1C=C(O)N=C(O)S1 < C/C=C/C(=O)/N=C(/O)S
0, 70, 83, 122, 137

---

CC[C@H](CF)[C@]1(C)CCCS1 < CCCS/C(C)=C(/CC)CF < C=C(CCCS)C(CC)CF
0, 67, 84

---

CO[C@]1(C(=O)F)C[C@@H]1Cl < CO[C@]1(C(=O)F)C[C@H]1Cl < COC1=C(F)OC(Cl)C1 < CO/C(CC=O)=C(\F)Cl
0, 3, 38, 55